Calculated relative energies of isomers, eV (electronic energies, gas phase; best shapes found; from a machine-learned potential, ±0.02 eV)

| isomer | energy |
|---|---|
| C[C@H]1C[C@H]2CN1C[Si@@H]2C | 0.00 |
| C=CC[C@H]1CNC[Si@@H]1C | 0.46 |
| C/[SiH]=C/N1CCCC1C | 1.30 |

---

| isomer | energy |
|---|---|
| CCC(=O)PBr | 0.00 |
| CCP(Br)C=O | 0.03 |
| CCPC(=O)Br | 0.33 |
| CC/P=C(/O)Br | 1.14 |

---

| isomer | energy |
|---|---|
| CC(=O)C(F)Br | 0.00 |
| CC(F)(Br)C=O | 0.07 |
| C[C@]1(F)O[C@@H]1Br | 0.70 |

---

| isomer | energy |
|---|---|
| O=C(CF)CSCBr | 0.00 |
| FC1(OCBr)CCS1 | 0.27 |
| FCC1(OCBr)CS1 | 0.61 |
| C=C(CF)OCSBr | 0.69 |
| FC/C(=C\S)OCBr | 0.70 |
| FCC(C=S)OCBr | 0.76 |
| F/C=C(/CS)OCBr | 0.83 |
| FC[C@]1(CS)O[C@@H]1Br | 0.84 |